Addition, calculated (gas phase, no zero-point energy; relative to separate molecules; closed-shell steps only; machine-learned potential)

(barrier; kcal/mol)
CN(C)c1ccco1.O=CO>>CN(C)C1=CC(OC=O)CO1  20 ± 1
CNC.O=Cc1ccccc1>>CN(C)C(O)c1ccccc1  23 ± 1
CC(C)(C)C=O.CNC>>CN(C)C(O)C(C)(C)C  26 ± 1
CC(C)(C)C=O.CCO>>CCOC(O)C(C)(C)C  30 ± 1
C=CO.c1coc(C2CC2)c1>>O=CCC1CC=C(C2CC2)O1  35 ± 1
CS.c1coc(-c2ccco2)c1>>CSC1(c2ccco2)C=CCO1  38 ± 1
CC(=O)O.C[Si](C)(C)c1ccco1>>CC(=O)OC1([Si](C)(C)C)CC=CO1  38 ± 1
Oc1ccccc1.c1ccoc1>>O=C1C=CC=C[C@H]1[C@@H]1C=COC1  40 ± 1
C=C/C=C/OC.O=CC1CC1>>COC/C=C\CC(=O)C1CC1  40 ± 1
N#CC=O.Nc1ccccc1>>N#CCOC1C=CC=CC1=N  53 ± 1
CCC=O.Oc1ccccc1>>CCC(=O)C1C=CCC(O)=C1  59 ± 1
N#Cc1ccc(C=O)cc1.[SiH4]>>N=C=C1C=CC(C=O)=CC1[SiH3]  67 ± 1
COC(=O)c1ccco1.[SiH4]>>COC(O)([SiH3])c1ccco1  70 ± 2
O.O=Cc1ccc(Cl)cc1>>O=C[C@@H]1C=C[C@](O)(Cl)C=C1  71 ± 1
C[Si](C)(C)c1ccco1.O=CO>>C[Si](C)(C)C1(C(=O)O)CC=CO1  76 ± 1